Easiest reactions found, calculated (electronic energies, gas phase; products apart; closed-shell steps only)

**CC[C@H]1C(=O)N[C@@H]1C(F)(F)F**
  CC/C=C/C(F)(F)F.N=C=O   Ea = 240 ± 3 kJ/mol   ΔE +45 ± 3 kJ/mol
  CC[C@H]1C(O)=N[C@@H]1C(F)(F)F   Ea = 267 ± 3 kJ/mol   ΔE +63 ± 3 kJ/mol
  CCC=C=O.N=CC(F)(F)F   Ea = 299 ± 3 kJ/mol   ΔE +177 ± 3 kJ/mol
  CCC(=C=O)C(N)C(F)(F)F   Ea = 344 ± 3 kJ/mol   ΔE +73 ± 3 kJ/mol
  CCC1C(=O)NC1=C(F)F.F   Ea = 345 ± 3 kJ/mol   ΔE +148 ± 3 kJ/mol
  CC[C@H]1C(=O)NC(F)(F)[C@@H]1F   Ea = 373 ± 3 kJ/mol   ΔE -48 ± 3 kJ/mol
  CCC1=C(O)NC1C(F)(F)F   Ea = 376 ± 3 kJ/mol   ΔE +128 ± 3 kJ/mol
  CC[C@@H]1[C@@H](C(F)(F)F)N1C=O   Ea = 417 ± 9 kJ/mol   ΔE +94 ± 3 kJ/mol
  CCC1C=NC1=O.FC(F)F   Ea = 450 ± 3 kJ/mol   ΔE +161 ± 3 kJ/mol
  CCCC(=O)/N=C\C(F)(F)F   Ea = 521 ± 3 kJ/mol   ΔE +56 ± 3 kJ/mol

**COCC1CNC1=O**
  C=CCOC.N=C=O   Ea = 223 ± 2 kJ/mol   ΔE +48 ± 2 kJ/mol
  COCC1CN=C1O   Ea = 268 ± 2 kJ/mol   ΔE +69 ± 2 kJ/mol
  C=[NH+]/C([O-])=C/COC   Ea = 278 ± 9 kJ/mol   ΔE +152 ± 2 kJ/mol
  C=N.COCC=C=O   Ea = 286 ± 2 kJ/mol   ΔE +163 ± 2 kJ/mol
  COCC1=C(O)NC1   Ea = 371 ± 2 kJ/mol   ΔE +127 ± 2 kJ/mol
  COC1CNC(=O)C1   Ea = 377 ± 2 kJ/mol   ΔE -85 ± 2 kJ/mol
  COCCCN=C=O   Ea = 416 ± 2 kJ/mol   ΔE -35 ± 2 kJ/mol

**COC(=O)[C@H]1NC(=O)[C@@H]1C=O**
  COC(=O)C(/C=C\O)N=C=O   Ea = 198 ± 3 kJ/mol   ΔE -6 ± 3 kJ/mol
  COC(=O)/C=C/C=O.N=C=O   Ea = 211 ± 3 kJ/mol   ΔE +25 ± 3 kJ/mol
  COC(=O)C1NC(=O)/C1=C\O   Ea = 271 ± 3 kJ/mol   ΔE +21 ± 3 kJ/mol
  COC(=O)[C@H]1N=C(O)[C@@H]1C=O   Ea = 277 ± 3 kJ/mol   ΔE +72 ± 3 kJ/mol

**O=C1N[C@H](C(F)F)[C@@H]1F**
  F/C=C\C(F)F.N=C=O   Ea = 252 ± 3 kJ/mol   ΔE +30 ± 3 kJ/mol
  OC1=N[C@H](C(F)F)[C@@H]1F   Ea = 278 ± 3 kJ/mol   ΔE +62 ± 3 kJ/mol
  F.O=C1N/C(=C\F)C1F   Ea = 317 ± 3 kJ/mol   ΔE +95 ± 3 kJ/mol
  NC(C(F)=C=O)C(F)F   Ea = 352 ± 3 kJ/mol   ΔE +110 ± 3 kJ/mol
  O=C1N[C@H](F)[C@H](F)[C@@H]1F   Ea = 375 ± 3 kJ/mol   ΔE -53 ± 3 kJ/mol
  OC1=C(F)C(C(F)F)N1   Ea = 397 ± 3 kJ/mol   ΔE +135 ± 3 kJ/mol

**O=C(O)[C@H]1C(=O)N[C@H]1Cl**
  O=C=O.OC1=CC(Cl)N1   Ea = 151 ± 3 kJ/mol   ΔE +92 ± 3 kJ/mol
  N=CC(C(=O)O)C(=O)Cl   Ea = 195 ± 3 kJ/mol   ΔE +14 ± 3 kJ/mol
  Cl.O=C(O)C1C=NC1=O   Ea = 197 ± 3 kJ/mol   ΔE +117 ± 3 kJ/mol
  O=C=NC(Cl)C=C(O)O   Ea = 206 ± 3 kJ/mol   ΔE +59 ± 3 kJ/mol
  O=C1NC(Cl)C1=C(O)O   Ea = 288 ± 3 kJ/mol   ΔE +66 ± 3 kJ/mol

**C=CC[C@H]1NC(=O)[C@@H]1C1CC1**
  C=CC/C=C/C1CC1.N=C=O   Ea = 233 ± 3 kJ/mol   ΔE +54 ± 3 kJ/mol
  C=CC[C@H]1N=C(O)[C@@H]1C1CC1   Ea = 271 ± 3 kJ/mol   ΔE +69 ± 3 kJ/mol
  C1COC2=C(C3CC3)C(C1)N2   Ea = 345 ± 3 kJ/mol   ΔE +215 ± 3 kJ/mol
  C=CC[C@@H]1[C@@H](C2CC2)N1C=O   Ea = 406 ± 3 kJ/mol   ΔE +89 ± 3 kJ/mol